Calculated reactions, lowest barriers found (gas phase, no zero-point energy; relative to separate molecules; closed-shell steps only; ±0.8 kcal/mol)

# C#CCCNO.NNC(N)S
* C=C(CCNO)SC(N)NN, Ea = 51.5 kcal/mol; reaction energy -33.6 kcal/mol  (addition)